Isomers by computed energy, kJ/mol (gas phase, no zero-point energy; best shapes found; from a machine-learned potential, ±3 kJ/mol)

CP1[C@@H](Cl)[C@]1(C)[C@H](N)CN  0
CP/C(Cl)=C(\C)C(N)CN  2
CP1[C@@H](Cl)[C@@]1(C)[C@H](N)CN  3
CP1[C@@H](Cl)[C@]1(C)[C@@H](N)CN  8

C#C[C@@]1(O)C[C@@H](C)ON1  0
C#C/C(O)=C/C(C)ON  37
C/C=C\C(O)=C=CON  59
C=C=C(O)[C@@H]1C[C@H]1ON  101
C=C1O/C1=C\C(C)ON  121